Computed reactions and barriers (gas phase, electronic energies; reactants and products apart; closed-shell steps only; ±2 kJ/mol)

CO[CH:1]1C(C)=C(N)[CH2:2]1>>CO/[CH:1]=C(\C)C(N)=[CH2:2]
broken C1-C2
barrier 119 kJ/mol, ΔE = -28 kJ/mol

CC1=[C:4](N)C[CH:3]1[O:2][CH3:1]>>CC1=[CH:3]C[CH:4]1N.[CH2:1]=[O:2]
broken C1-H5, O2-C3; formed C4-H5
barrier 223 kJ/mol, ΔE = 78 kJ/mol

CC1=C([NH2:3])C[CH:2]1[O:1]C>>CC1=[CH:2]CC1=[NH:3].C[OH:1]
broken O1-C2, N3-H4; formed O1-H4
barrier 285 kJ/mol, ΔE = 64 kJ/mol

COC1C(C)=[C:2]([NH2:3])[CH2:1]1>>COC(C(C)=[C:2]=[NH:3])[CH3:1]
broken C1-C2, N3-H4; formed C1-H4
barrier 388 kJ/mol, ΔE = 7 kJ/mol


C=C/C=[CH:1]/C#[C:2]Cl.[N:3]#[N:4]>>C=CC=[C:1]=C=[C:2](Cl)[N:4]=[NH:3]
broken C1-H5; formed C2-N4, N3-H5
barrier 291 kJ/mol, ΔE = 229 kJ/mol


CN1COC1[NH2:1].O=[C-:2]/[C:3](Br)=C1\C2O[S+]12>>CN1CO[C@H]1[NH:1][C:2](=O)[C@H:3](Br)[C-]1C2O[S+]12
broken N1-H4; formed N1-C2, H4-C3
barrier 141 kJ/mol, ΔE = -184 kJ/mol